Computed reactions and barriers (gas phase, electronic energies; products apart; from a machine-learned potential, ±0.6 kcal/mol)

reactant: BC(C/C([NH2:3])=[CH:4]\C)[CH:1]=[NH:2]
product: B[C@H]1CC(=[NH:3])[C@H:4](C)[C@H:1]1[NH2:2]
bonds: broken N3-H5; formed C1-C4, N2-H5
barrier: 46.3 kcal/mol
reaction energy: -14.9 kcal/mol

reactant: C/C=C(\CC([BH2:1])[CH:2]=[NH:3])[NH2:4]
product: C/C=C1\C[C@@H]2[BH2-:1][NH2+:3][C@@H:2]2[NH:4]1
bonds: broken N4-H5; formed B1-N3, C2-N4, N3-H5
barrier: 48.1 kcal/mol
reaction energy: -23.1 kcal/mol

reactant: B[CH:1](C/C(=C\C)[NH2:3])[CH:2]=N
product: B[CH2:1]C/C(=C\C)[NH:3][CH:2]=N
bonds: broken C1-C2, N3-H4; formed C1-H4, C2-N3
barrier: 57.4 kcal/mol
reaction energy: -3.0 kcal/mol

reactant: B[CH:1](C/C(N)=C\C)[CH:2]=[NH:3]
product: B[CH2:1]C/C(N)=C\C.[CH:2]#[N:3]
bonds: broken C1-C2, N3-H4; formed C1-H4
barrier: 93.6 kcal/mol
reaction energy: 10.9 kcal/mol